Loss of methanol: 10 computed examples (gas phase, electronic energies; products apart; closed-shell steps only)

barrier, reaction energy in kJ/mol
- COC1CCNS1 → C1=CSNC1.CO: 298 ± 2, 80 ± 2
- COC(=N)O → CO.N=C=O: 191 ± 2, 29 ± 1
- COC(C)(F)OCCP → C=C(F)OCCP.CO: 312 ± 3, 126 ± 3
- COCC(C)PC → C=C(C)PC.CO: 301 ± 2, 63 ± 2
- CCSCC([SiH3])(CO)COC → CCS/C=C(/[SiH3])COC.CO: 346 ± 9, 85 ± 3
- COC(=C=C=O)C(C)F → CC(F)=C=C=C=O.CO: 355 ± 3, 178 ± 3
- OC/C(S)=C/CCS → CO.S=C=CCCS: 376 ± 2, 119 ± 2
- CONC#CCO → CO.N=C=C=CO: 270 ± 2, -118 ± 2
- CO[C@@](NF)(B(C)N)[C@@H](C)Cl → CB(N)/C(=N/F)C(C)Cl.CO: 247 ± 3, 3 ± 3
- COCC(C)=C(N)N → C=C(C)C(=N)N.CO: 136 ± 2, 21 ± 2